Calculated relative energies of isomers, kJ/mol (electronic energies, gas phase; best shapes found; machine-learned potential, ±3 kJ/mol)

CCO[C@H]1CS[C@@]1(C)N < CCOC(CS)C(C)=N < CCO/C(CS)=C(\C)N
0, 1, 17